[R]CC(C)(N)[O-] ([1,3] hydrogen shift): computed barriers against R (gas phase, electronic energies; lowest routes found)

R = acetoxy: CC(=O)OCC(C)(N)[O-] → CC(=O)O[CH-]C(C)(N)O

| R | barrier (kJ/mol) | reaction energy (kJ/mol) |
|---|---|---|
| formyl | 118 ± 2 | -8 ± 2 |
| methoxycarbonyl | 119 ± 3 | -23 ± 3 |
| carboxy | 121 ± 2 | -32 ± 2 |
| nitro | 125 ± 2 | -50 ± 2 |
| cyano | 126 ± 2 | 29 ± 2 |
| acetyl | 134 ± 2 | 14 ± 2 |
| trifluoromethyl | 135 ± 3 | 51 ± 3 |
| ethynyl | 135 ± 2 | 27 ± 2 |
| 4-pyridyl | 139 ± 3 | 15 ± 3 |
| propynyl | 140 ± 2 | 39 ± 2 |
| trimethylsilyl | 142 ± 3 | 51 ± 3 |
| methylsulfonyl | 142 ± 3 | 33 ± 3 |
| 4-cyanophenyl | 143 ± 4 | 4 ± 4 |
| vinyl | 149 ± 2 | 53 ± 2 |
| 2-furyl | 150 ± 3 | 49 ± 3 |
| phenyl | 150 ± 3 | 44 ± 3 |
| 4-fluorophenyl | 154 ± 4 | 53 ± 4 |
| dimethylphosphino | 154 ± 2 | 67 ± 2 |
| 4-chlorophenyl | 154 ± 4 | 40 ± 4 |
| methylsulfinyl | 154 ± 2 | 49 ± 2 |
| bromo | 156 ± 2 | 91 ± 2 |
| methylthio | 157 ± 2 | 78 ± 2 |
| difluoromethyl | 157 ± 2 | 79 ± 2 |
| 2-thienyl | 160 ± 3 | 57 ± 3 |
| 4-methylphenyl | 164 ± 4 | 49 ± 4 |
| trifluoromethoxy | 164 ± 3 | 90 ± 3 |
| chloro | 168 ± 2 | 96 ± 2 |
| carbamoyl | 169 ± 2 | 71 ± 2 |
| phenoxy | 174 ± 4 | 102 ± 4 |
| acetoxy | 175 ± 3 | 106 ± 3 |
| allyl | 178 ± 2 | 117 ± 2 |
| 4-methoxyphenyl | 178 ± 4 | 60 ± 4 |
| cyanomethyl | 178 ± 2 | 116 ± 2 |
| fluoro | 179 ± 2 | 128 ± 2 |
| dimethylamino | 180 ± 2 | 119 ± 2 |
| carboxymethyl | 182 ± 3 | 123 ± 3 |
| 2-oxopropyl | 183 ± 3 | 118 ± 3 |
| methoxymethyl | 184 ± 2 | 99 ± 2 |
| benzyl | 185 ± 4 | 120 ± 4 |
| acetamido | 195 ± 3 | 132 ± 3 |
| hydroxymethyl | 216 ± 2 | 135 ± 2 |
| hydroxy | 226 ± 2 | 168 ± 2 |